Calculated reactions, lowest barriers found (gas phase, no zero-point energy; closed-shell steps only; machine-learned potential)

From O=C1[C@@H](Br)CSS[C@H]1F
- O=C1[C@@H](CBr)SS[C@H]1F: activation energy 57.6 ± 0.8 kcal/mol, energy change -0.8 ± 0.6 kcal/mol
- C=C(Br)C(=O)C(F)SS: activation energy 64.6 ± 0.6 kcal/mol, energy change 17.0 ± 0.6 kcal/mol
- OC1=C(Br)CSSC1F: activation energy 72.7 ± 0.7 kcal/mol, energy change 2.4 ± 0.6 kcal/mol
- O=C([C@@H](Br)C=S)[C@H](F)S: activation energy 73.3 ± 2.1 kcal/mol, energy change 19.7 ± 0.6 kcal/mol